[1,2] shift of a group: 11 computed examples (gas phase, electronic energies; closed-shell steps only)

(barrier; kJ/mol)
CCC[B-](Cl)(C=[NH2+])CC>>CCCB(Cl)C(N)CC  65 ± 3
C[C@]12CC[C@H](C1)N(N)S2>>C[C@]12CC[C@H](C1)[NH2+][N-]S2  259 ± 9
CC(C)(C)OC#CN>>CC(C)(C)C([O-])=C=[NH2+]  254 ± 9
CC12CC=C(C1)O2>>C[C@@]12C[C@@H]([C]O1)C2  52 ± 1
CCC[B-](Cl)(C=[NH2+])CC>>CCCC(N)B(Cl)CC  47 ± 3
CCC1(Br)C=NC1=N>>CCC1(Br)[C]NN=C1  223 ± 9
CC(C)C(N)C#CN=S>>CC(C)/C(C#[N+][S-])=C/N  120 ± 9
CC12CCCN(CO1)C2>>[CH2-][N+]12CCCC1(C)OC2  346 ± 9
C=C(F)C(C)(O)N=S>>C=C(F)/C(O)=[N+](/C)[S-]  216 ± 9
ClC#CC1(Cl)CO1>>Cl[C]/C(Cl)=C1/CO1  233 ± 2
CNCP(C)ON>>CNCP(C)[NH2+][O-]  247 ± 9